Calculated reactions, lowest barriers found (gas phase, electronic energies; relative to separate molecules; products apart, ions in contact; closed-shell steps only)

**C/C=C(/C)S.ClC1[CH-][N+]#CO1**

| product | barrier (kJ/mol) | reaction energy (kJ/mol) | kind |
|---|---|---|---|
| C/C=C(/C)S[C@@H]1N=C[C@H](Cl)O1 | -2 ± 3 | -273 ± 3 | addition |

**C=C1[C@H]2CNO[C@@H]12**

| product | barrier (kJ/mol) | reaction energy (kJ/mol) | kind |
|---|---|---|---|
| C=C(C=O)C1CN1 | 150 ± 2 | -192 ± 2 |  |
| C=CC1C=CNO1 | 290 ± 2 | -76 ± 2 |  |

**CC1(C)C[C@@](C)(N)N[C@H]1CBr**

| product | barrier (kJ/mol) | reaction energy (kJ/mol) | kind |
|---|---|---|---|
| CC(=N)CC(C)(C)C(N)CBr | 220 ± 3 | 46 ± 3 |  |
| CC1=CC(C)(C)C(CBr)N1.N | 288 ± 3 | 50 ± 3 | loss of ammonia |
| C.CC1(C)CC(N)=NC1CBr | 344 ± 3 | 10 ± 3 | loss of methane |

**CCCSN.O=C(O)c1conn1**

| product | barrier (kJ/mol) | reaction energy (kJ/mol) | kind |
|---|---|---|---|
| CCCSNC(=O)c1conn1.O | 185 ± 4 | -23 ± 4 |  |
| NSCCCN1N=C(C(=O)O)CO1 | 312 ± 9 | 48 ± 4 | addition |

**CCC(S)(OC)C(=O)F**

| product | barrier (kJ/mol) | reaction energy (kJ/mol) | kind |
|---|---|---|---|
| CCC(=S)C(=O)F.CO | 173 ± 3 | 67 ± 3 | loss of methanol |
| CC[C@@]1(OC)S[C@@]1(O)F | 178 ± 3 | 62 ± 3 |  |
| CC[C@@]1(OC)S[C@]1(O)F | 180 ± 3 | 70 ± 3 |  |
| CCC1(OC)SC1=O.F | 183 ± 3 | 87 ± 3 | loss of hydrogen fluoride |
| C=O.CC/C(S)=C(/O)F | 277 ± 3 | 113 ± 3 | loss of formaldehyde |
| C=C.CO/C(S)=C(/O)F | 297 ± 3 | 242 ± 3 | loss of ethylene |
| CC.COC(=S)C(=O)F | 330 ± 3 | 51 ± 3 | loss of ethane |

**O=C=C1OCC[C@@H]1[C@@H](O)CF**

| product | barrier (kJ/mol) | reaction energy (kJ/mol) | kind |
|---|---|---|---|
| O=C1O[C@@H](CF)[C@H]2CCO[C@H]12 | 198 ± 3 | -95 ± 3 |  |
| O=CC1=CCCO1.O=CCF | 206 ± 3 | 21 ± 3 |  |
| FC[C@@H]1O[C@@H]2OCC[C@@H]21.[C-]#[O+] | 230 ± 3 | -43 ± 3 | loss of carbon monoxide |
| C=C(O)C1CCOC1=C=O.F | 280 ± 3 | 34 ± 3 | loss of hydrogen fluoride |
| O.O=C=C1OCCC1/C=C/F | 325 ± 3 | 62 ± 3 | loss of water |

**CCN=C=C=CN**

| product | barrier (kJ/mol) | reaction energy (kJ/mol) | kind |
|---|---|---|---|
| C=C.N#C/C=C/N | 148 ± 2 | -67 ± 2 | loss of ethylene |
| CCN=C=CC=N | 184 ± 2 | -58 ± 2 | [1,3] hydrogen shift |
| CCNC#CC=N | 195 ± 2 | 8 ± 2 | [1,5] hydrogen shift |
| C/C=N\[C]/C=C/N | 233 ± 2 | 22 ± 2 | [1,4] hydrogen shift |

**NNC(O)(NO)O[SiH3]**

| product | barrier (kJ/mol) | reaction energy (kJ/mol) | kind |
|---|---|---|---|
| NN/C(O)=[NH+]/O.[O-][SiH3] | 128 ± 3 | 93 ± 3 | dissociation |
| NNC(=O)NO.O[SiH3] | 138 ± 2 | -13 ± 2 |  |
| NN/C(O)=N\O.O[SiH3] | 140 ± 2 | 40 ± 2 |  |
| NNC1(O)NO[SiH2]O1.[H][H] | 182 ± 2 | -34 ± 2 | loss of hydrogen |
| NN/C(=N\O)O[SiH3].O | 220 ± 2 | 33 ± 2 | loss of water |

**C/N=C/C1SCN1F**

| product | barrier (kJ/mol) | reaction energy (kJ/mol) | kind |
|---|---|---|---|
| C/N=C/C(F)N1CS1 | 134 ± 2 | -121 ± 2 |  |
| C/N=C/C1SN1CF | 145 ± 2 | -130 ± 2 |  |
| C/N=C/C=[N+](/F)C[S-] | 171 ± 9 | 137 ± 9 | ring opening |
| C/N=C/C=[N+](\F)C[S-] | 172 ± 9 | 129 ± 2 | ring opening |
| C/N=C/C=S.C=NF | 182 ± 9 | 48 ± 2 | retro-[2+2] cycloaddition |
| C/N=C/C1N=CS1.F | 205 ± 3 | -154 ± 2 | loss of hydrogen fluoride |
| C/N=C/C1=NCS1.F | 217 ± 2 | -172 ± 2 | loss of hydrogen fluoride |

**COC(N)(O)O[C]C1=NC1**

| product | barrier (kJ/mol) | reaction energy (kJ/mol) | kind |
|---|---|---|---|
| COC(N)=O.O=CC1=NC1 | 5 ± 3 | -219 ± 3 |  |
| N[C@@]1(O)OC[C@@H](C2=NC2)O1 | 170 ± 3 | -246 ± 3 |  |

**NCCCCP**

| product | barrier (kJ/mol) | reaction energy (kJ/mol) | kind |
|---|---|---|---|
| C=CCCN.P | 305 ± 2 | 102 ± 2 |  |
| C=CCCP.N | 307 ± 2 | 59 ± 2 | loss of ammonia |
| C=P.CCCN | 371 ± 9 | 99 ± 2 |  |
| NC1CCC1.P | 395 ± 9 | 110 ± 2 |  |

**NOCNCCF**

| product | barrier (kJ/mol) | reaction energy (kJ/mol) | kind |
|---|---|---|---|
| C=NCCF.NO | 234 ± 2 | 68 ± 2 |  |
| C=CNCON.F | 270 ± 2 | 29 ± 2 | loss of hydrogen fluoride |